Easiest computed reactions found for N#C/C=C/C#N, by partner (electronic energies, gas phase; relative to separate molecules; closed-shell steps only; from a machine-learned potential, ±0.7 kcal/mol)

imidazole: N#C[C@H]1[C@H](C#N)[C@@H]2C=N[C@H]1N2, barrier 20 kcal/mol, ΔE -4 kcal/mol
boron trifluoride: N#C/C=C/C(F)=N/B(F)F, barrier 36 kcal/mol, ΔE 11 kcal/mol
methylamine: CNC(C#N)CC#N, barrier 37 kcal/mol, ΔE -19 kcal/mol
hydroxylamine: N#CCC(C#N)NO, barrier 41 kcal/mol, ΔE -19 kcal/mol
acetic acid: C=C(O)OC(C#N)CC#N, barrier 52 kcal/mol, ΔE 18 kcal/mol
trimethylphosphine: CP(C)CC(=N)/C=C/C#N, barrier 96 kcal/mol, ΔE -12 kcal/mol